Isomers, calculated energies in eV (electronic energies, gas phase; best shapes found; from a machine-learned potential)

| isomer | energy |
|---|---|
| C=NC(C)(C)NC(C)=N | 0.00 |
| CC1=NN(C)C(C)(C)N1 | 0.19 ± 0.03 |
| C=NC(C)(C)NC(=C)N | 0.44 ± 0.03 |
| C=C1NN(C)C(C)(C)N1 | 0.91 ± 0.03 |
| C=C(C)N(C)NC(C)=N | 0.97 ± 0.03 |
| C=C1[N-]C(C)(C)N(C)[NH2+]1 | 2.57 ± 0.03 |

| isomer | energy |
|---|---|
| CC1=C(F)C(=O)C1S | 0.00 |
| C/C(=C\[S-])C(F)=C=[OH+] | 1.94 ± 0.03 |
| CC1(C=S)C(O)=C1F | 2.13 ± 0.03 |

| isomer | energy |
|---|---|
| CC(C)C1=CCCC(=O)O1 | 0.00 |
| CC(C)c1ccc(CO)o1 | 0.61 ± 0.02 |
| CC(C)C1=CCC(=O)CO1 | 0.74 ± 0.02 |
| CC(C)C(=O)C1CC(=O)C1 | 0.79 ± 0.02 |
| CC(C)C1=CCC(C=O)O1 | 0.95 ± 0.02 |
| CC(C)C1=CCC2(CO2)O1 | 1.62 ± 0.02 |
| CC(C)C(=O)/C=C\C1CO1 | 1.85 ± 0.02 |
| CC(C)C(=O)C/C=C1\CO1 | 2.25 ± 0.02 |
| CC(C)=C=CCC1(O)CO1 | 2.59 ± 0.02 |

| isomer | energy |
|---|---|
| C[C@H]1CNC(=O)[C@@H](C)C1 | 0.00 |
| CC[C@H]1C(=O)NC[C@H]1C | 0.12 ± 0.03 |
| CCCC1CNC(=O)C1 | 0.13 ± 0.03 |
| CC1CCCC(=O)NC1 | 0.14 ± 0.03 |
| CCCC(CC)N=C=O | 0.57 ± 0.03 |
| CC[C@H]1C(O)=NC[C@H]1C | 0.63 ± 0.03 |
| CCCC(C)CN=C=O | 0.63 ± 0.03 |

| isomer | energy |
|---|---|
| O[C@@H]1[C@H](O)CO[C@H]1O | 0.00 |
| O=C[C@H](O)[C@H](O)CO | 0.13 ± 0.01 |
| O/C=C(/O)C(O)CO | 0.54 ± 0.01 |
| OC[C@H]1O[C@H](O)[C@@H]1O | 0.62 ± 0.01 |

| isomer | energy |
|---|---|
| CCC/C(F)=N/C | 0.00 |
| CC/C=C(\F)NC | 0.45 ± 0.02 |
| CCC(F)/C=N\C | 0.59 ± 0.02 |